Lowest calculated barriers found (gas phase, electronic energies; reactants and products apart; closed-shell steps only)

{"reactant": "OC#CC#CNO", "reactions_kcal_mol": [{"product": "N=C=C(O)C#CO", "barrier": 42, "reaction_energy": -40, "error": 2, "type": "[1,3] shift of a group"}, {"product": "[O-]C=C=C=C=[NH+]O", "barrier": 57, "reaction_energy": -10, "error": 1, "type": "[1,2] hydrogen shift"}, {"product": "OC=C=C=C=NO", "barrier": 68, "reaction_energy": -13, "error": 1, "type": "[1,5] hydrogen shift"}]}

{"reactant": "C=C(O)C(=O)S.OOC1(O)CN1", "reactions_kcal_mol": [{"product": "C=C(O)[C@@](O)(S)N1C[C@@]1(O)OO", "barrier": 48, "reaction_energy": 5, "error": 1, "type": "addition"}]}

{"reactant": "CC/C(C)=C(/C=N)CN", "reactions_kcal_mol": [{"product": "CC/C(C)=C1/CNC1N", "barrier": 73, "reaction_energy": 11, "error": 1}, {"product": "CC[C@@H]1C[C@@]1(C=N)CN", "barrier": 77, "reaction_energy": 9, "error": 2}, {"product": "C#N.CC/C(C)=C\\CN", "barrier": 102, "reaction_energy": 13, "error": 1, "type": "loss of hydrogen cyanide"}]}